Hydrogen transfer between molecules, calculated (electronic energies, gas phase; relative to separate molecules; products in contact; from a machine-learned potential)

(barrier, reaction energy; kcal/mol)
CCC(=N)CS.O/C(S)=C(\F)Cl → CCC(=[NH2+])CS.O/C([S-])=C(\F)Cl: -1.8 ± 0.8, -3.4 ± 0.9
C=CNC1CC1.S=C/N=C1/CN1 → C/C=[NH+]/C1CC1.[S-]/C=N\C1=NC1: 4.9 ± 0.8, -13.4 ± 0.9
CN(C)CC=O.O=[O+][O-] → C[N+](C)=CC=O.[O-]OO: 11.6 ± 2.1, -13.5 ± 2.1
C/N=C1\CC1=S.C=CNCO → C/C=[NH+]\CO.C=NC1=C([S-])C1: 25.2 ± 0.8, 1.6 ± 0.8
CC(=O)c1ccc(N)cc1.O=[O+][O-] → CC(=O)C1=C=CC(=[NH2+])C=C1.[O-]OO: 34.7 ± 2.2, 27.2 ± 2.2
CC(=O)[N+](=O)[O-].CN → C=[NH2+].CC(=O)N([O-])O: 42.1 ± 2.1, 40.5 ± 2.1
C=CN(C)C.CC(=O)P(C)C → C=C([O-])P(C)C.CC=[N+](C)C: 46.4 ± 0.8, 24.3 ± 0.8